Computed reactions, easiest found (gas phase, electronic energies; relative to separate molecules; products apart, ions in contact; closed-shell steps only; from a machine-learned potential)

Reactant: O=C(O)CP(=O)(O)O
Product: O=C1CP(O)(O)(O)O1
Barrier: 24.7 ± 0.6 kcal/mol
Reaction energy: +17.2 ± 0.6 kcal/mol

Reactant: O=C(O)CP(=O)(O)O
Product: O=P(O)(O)C=C(O)O
Barrier: 49.4 ± 0.6 kcal/mol
Reaction energy: +12.0 ± 0.6 kcal/mol

Reactant: CCCC1CSC1
Product: C=CCCC.C=S
Barrier: 67.3 ± 2.1 kcal/mol
Reaction energy: +30.1 ± 0.5 kcal/mol

Reactant: CCCC1CSC1
Product: CCCCC1CS1
Barrier: 81.8 ± 0.5 kcal/mol
Reaction energy: -2.1 ± 0.5 kcal/mol

Reactant: CCCC1CSC1
Product: CC/C=C/CSC
Barrier: 98.0 ± 0.5 kcal/mol
Reaction energy: +1.5 ± 0.5 kcal/mol

Reactant: C=C1OO/C1=C\CC.[O-]C1=C(F)O[S+]=N1
Product: CC/C=C1\OOC12CC1(F)O[S+]2N=C1[O-]
Barrier: -3.3 ± 1.1 kcal/mol
Reaction energy: -37.1 ± 1.1 kcal/mol

Reactant: C=C1SO[C@@H](N)C[C@@H]1SCN
Product: C=C(SO)C(CC=N)SCN
Barrier: 47.8 ± 0.9 kcal/mol
Reaction energy: +9.8 ± 0.8 kcal/mol

Reactant: CNC(CN1CO1)SC
Product: CNC(/C=N/CO)SC
Barrier: 48.9 ± 2.1 kcal/mol
Reaction energy: -43.4 ± 0.6 kcal/mol

Reactant: C=C(CO)/N=C(\F)OC
Product: C=C1COC(OC)=N1.F
Barrier: 45.8 ± 0.6 kcal/mol
Reaction energy: -5.7 ± 0.6 kcal/mol

Reactant: C=C(CO)/N=C(\F)OC
Product: C=C1COC(F)(OC)N1
Barrier: 57.0 ± 0.7 kcal/mol
Reaction energy: -12.4 ± 0.6 kcal/mol

Reactant: C=C(CO)/N=C(\F)OC
Product: C=C=NC(F)OC.C=O
Barrier: 74.6 ± 0.7 kcal/mol
Reaction energy: +37.2 ± 0.6 kcal/mol

Reactant: C=C(CO)/N=C(\F)OC
Product: COC1(F)N=C(C)CO1
Barrier: 85.3 ± 0.7 kcal/mol
Reaction energy: -20.4 ± 0.6 kcal/mol

Reactant: C=C(CO)/N=C(\F)OC
Product: C=C/N=C(\F)OC.C=O
Barrier: 110.9 ± 0.7 kcal/mol
Reaction energy: +19.6 ± 0.6 kcal/mol

Reactant: C=C(C(=C)C(C)(O)S)C(=O)S
Product: C=C1C(=C)[C@](C)(O)S[C@]1(O)S
Barrier: 38.0 ± 0.8 kcal/mol
Reaction energy: -1.5 ± 0.8 kcal/mol

Reactant: C=C(C(=C)C(C)(O)S)C(=O)S
Product: C=C(C(=C)C(C)=S)C(=O)S.O
Barrier: 41.4 ± 0.8 kcal/mol
Reaction energy: +7.1 ± 0.8 kcal/mol

Reactant: C=C(C(=C)C(C)(O)S)C(=O)S
Product: C=C(C(=C)C(=O)S)C(C)=O.S
Barrier: 45.9 ± 0.8 kcal/mol
Reaction energy: +5.2 ± 0.8 kcal/mol

Reactant: C=C(C(=C)C(C)(O)S)C(=O)S
Product: C=C(C(=O)S)[C@@]1(C)S[C@@]1(C)O
Barrier: 53.9 ± 0.8 kcal/mol
Reaction energy: -6.4 ± 0.8 kcal/mol

Reactant: C=C(C(=C)C(C)(O)S)C(=O)S
Product: C=C=C(C)C(=O)S.CC(=O)S
Barrier: 55.5 ± 0.8 kcal/mol
Reaction energy: +12.0 ± 0.8 kcal/mol

Reactant: C=C(C(=C)C(C)(O)S)C(=O)S
Product: C=CC(=C)C(=O)S.CC(O)=S
Barrier: 72.0 ± 0.8 kcal/mol
Reaction energy: +7.5 ± 0.8 kcal/mol

Reactant: CC(N)([O-])CC=O
Product: C=C[O-].CC(N)=O
Barrier: 9.2 ± 0.5 kcal/mol
Reaction energy: -22.9 ± 0.5 kcal/mol

Reactant: CC(N)([O-])CC=O
Product: CC(N)(O)C[C-]=O
Barrier: 23.2 ± 0.5 kcal/mol
Reaction energy: +19.6 ± 0.5 kcal/mol

Reactant: CC(N)([O-])CC=O
Product: CC(N)(O)/C=C/[O-]
Barrier: 28.3 ± 0.5 kcal/mol
Reaction energy: -1.9 ± 0.5 kcal/mol